Loss of isocyanic acid: 6 computed examples (electronic energies, gas phase; products apart; closed-shell steps only; from a machine-learned potential, ±0.6 kcal/mol)

barrier, reaction energy in kcal/mol
N#CO[C@]1(F)C[C@@H]2[C@@H](Br)[C@@H]2O1 → FC1=C[C@@H]2[C@@H](Br)[C@@H]2O1.N=C=O: 33, 1
N#CO[C@H]1C[C@@H]1CS → N=C=O.SCC1=CC1: 48, 14
CC1(N=C=O)CC=CC1 → CC1=CC=CC1.N=C=O: 62, 14
NC(=O)C1=C[C@H]2CC[C@@H]1C2 → C1=C[C@@H]2CC[C@H]1C2.N=C=O: 74, 20
NC(=O)c1ccccc1 → N=C=O.c1ccccc1: 81, 18
NC(=O)C(O)CC=O → N=C=O.O=CCCO: 95, 21